Calculated reactions (electronic energies, gas phase; machine-learned potential, ±3 kJ/mol)

C/C(O)=C/C/C(O)=C/[SiH3]
  C/C(O)=C/CC(=O)C[SiH3]   barrier 218 kJ/mol  ([1,3] hydrogen shift)
  C=CC(C)O.O=C=C[SiH3]   barrier 228 kJ/mol
  C=C(O)[C@@H]1C[C@]1(O)C[SiH3]   barrier 249 kJ/mol
  C[C@@]1(O)CCC(=O)[C@H]1[SiH3]   barrier 258 kJ/mol
  C[C@@H](O)[C@@H]1C[C@@]1(O)C=[SiH2]   barrier 278 kJ/mol